Computed reactions and their energies (electronic energies, gas phase; reactants and products apart; closed-shell steps only; ±0.02 eV)

reaction, reaction energy (eV)
C=COO/C(C=O)=N/CO -> O=CCN(CO)C(=O)C=O | -3.89
C=C/C=C\NC.CSN(O)CN -> C/C=C\C(NC)ON(CN)SC | -0.55
C/C(=C1\CC1OC=N)C(C)C -> CC(C)C(C)C1=CC1.N=C=O | 0.26
C/C(=C1\CC1OC=N)C(C)C -> C/C(=C(/C=O)CC=N)C(C)C | -1.11
C/C(=C1\CC1OC=N)C(C)C -> CC(=C1C=C1)C(C)C.N=CO | 1.47
CCC1CCN=CN1 -> C=CCC.C=NC=N | 1.93
CCC1CCN=CN1 -> C/C=C\CCNC=N | 0.65
CCC1CCN=CN1 -> [C-]#[N+]CCC(N)CC | 1.00
CCC1CCN=CN1 -> CC/C=C\CNC=N | 0.69
CCC1CCN=CN1 -> CC/C=C\C/N=C\N | 0.76
CCC1CCN=CN1 -> C1=NC=NCC1.CC | 1.07
CC[C@H](F)[C@@H](C)Cl -> CC[C@@H](Cl)[C@H](C)F | -0.01
CC[C@H](F)[C@@H](C)Cl -> C/C=C/C(C)Cl.F | 0.61
CC[C@H](F)[C@@H](C)Cl -> C=CC(F)CC.Cl | 0.94
CC[C@H](F)[C@@H](C)Cl -> C/C=C(\F)CC.Cl | 0.77
CC[C@H](F)[C@@H](C)Cl -> CC/C=C(/C)Cl.F | 0.59
CC[C@H](F)[C@@H](C)Cl -> CCC(F)CCCl | 0.04
CC1=C(F)CN1.CS/C=C(\N)O -> CS[C@H](C(=N)O)[C@@]1(C)NC[C@@H]1F | -1.59